Lowest calculated barriers found (gas phase, no zero-point energy; products apart; closed-shell steps only; from a machine-learned potential)

C=CN(C)/C(F)=C\C=O

| product | barrier (kJ/mol) | reaction energy (kJ/mol) |
|---|---|---|
| C/N=C(\F)C=C=O.C=C | 271 ± 3 | 65 ± 3 |
| C=C/N=C(F)/C=C\OC | 272 ± 3 | 32 ± 3 |
| C.C=C/N=C(\F)C=C=O | 342 ± 3 | 26 ± 3 |


NC([SiH3])/C=C/C(=O)F

| product | barrier (kJ/mol) | reaction energy (kJ/mol) |
|---|---|---|
| [NH2+]=CC([SiH3])/C=C(\[O-])F | 116 ± 2 | 114 ± 2 |
| N[C@@H]1[SiH2][C@@H]1CC(=O)F | 232 ± 2 | 38 ± 2 |
| N[C@@H]([SiH3])[C@H](F)C=C=O | 236 ± 2 | 76 ± 2 |
| NC1CC=C(F)O[SiH2]1 | 258 ± 2 | -99 ± 2 |
| F.NC([SiH3])C=C=C=O | 261 ± 2 | 187 ± 2 |
| N[C@@H]1C[C@@H](C(=O)F)[SiH2]1 | 266 ± 9 | -26 ± 2 |
| NC([SiH3])C=C=C(O)F | 336 ± 2 | 177 ± 2 |


O=C1NCC2=C1C2

| product | barrier (kJ/mol) | reaction energy (kJ/mol) |
|---|---|---|
| [O-]C1=C2CC2C=[NH+]1 | 185 ± 2 | -21 ± 2 |
| OC1=NCC2=C1C2 | 225 ± 2 | 50 ± 2 |
| O=C=NCC1=CC1 | 329 ± 2 | -60 ± 2 |